Addition, calculated (gas phase, electronic energies; relative to the pair in contact; from a machine-learned potential, ±0.5 kcal/mol)

reaction energy in kcal/mol
Fc1ccc(CBr)cc1.[CH2-]C#N | N#CCC1C=C(CBr)[CH-]C=C1F | 7.0
C[C+](C)C.ClCBr | CC(C)C[Cl+]CBr | 11.9
C#CCCBr.[C-]#N | [CH-]=C(C#N)CCBr | -3.5
C=[N+]([O-])[O-].NC=O | NC([O-])C[N+](=O)[O-] | 21.4
C=C(C)CBr.[C-]#N | [CH2-]C(C)(C#N)CBr | 24.9
BrCc1ccccc1.[BH4-] | [BH3-]C1C=CCC=C1CBr | 3.6